Lowest calculated barriers found (gas phase, no zero-point energy; products apart; ±0.6 kcal/mol)

From C=CCC/C(O)=C(/C)F

| product | reaction energy (kcal/mol) | barrier (kcal/mol) |
|---|---|---|
| C=CCC(C)(F)C(=C)O | -5.4 | 31.8 |
| C[C@H]1CCC(=O)[C@]1(C)F | -32.1 | 36.9 |
| CC1(F)CCCCC1=O | -36.5 | 39.4 |
| C=CCCC(=O)C(C)F | -12.6 | 61.4 |
| C=C=C(O)CCC=C.F | +27.0 | 78.9 |

---

From CC[C@H](Cl)[C@@H](P)CN

| product | reaction energy (kcal/mol) | barrier (kcal/mol) |
|---|---|---|
| C/C=C\C(P)CN.Cl | +20.7 | 54.9 |
| CC/C=C(/P)CN.Cl | +19.3 | 55.5 |
| C=CC(Cl)CC.NP | +15.4 | 58.6 |
| C=C(P)C(Cl)CC.N | +13.9 | 69.9 |

---

From C/C=C(\C)C(F)NN

| product | reaction energy (kcal/mol) | barrier (kcal/mol) |
|---|---|---|
| C/C=C(\C)[CH-][NH+]=N.F | +24.8 | 28.5 |
| CC/C(C)=C\F.N=N | +24.8 | 55.8 |
| CC[C@]1(C)[C@H](F)N1N | +14.7 | 59.5 |